Computed reactions and their energies (electronic energies, gas phase; products apart; closed-shell steps only; from a machine-learned potential, ±0.7 kcal/mol)

Start: C/C=C(\F)CC(CS)ON
* CC[C@@]1(F)C[C@@H](ON)CS1, reaction energy -18.8 kcal/mol
* CC[C@@]1(F)C[C@@H](CS)ON1, reaction energy -18.5 kcal/mol
* C/C=C(\F)C/C=C/S.NO, reaction energy 18.6 kcal/mol
* C/C=C(\F)CC(=O)CS.N, reaction energy -33.3 kcal/mol
* C=C(C/C(F)=C/C)ON.S, reaction energy 19.1 kcal/mol

Start: C[BH-](C)[S+]1CC1c1cccs1
* C=Cc1cccs1.CBSC, reaction energy -8.9 kcal/mol
* CB(C)SCCc1cccs1, reaction energy -40.8 kcal/mol
* CB(C)SC(C)c1cccs1, reaction energy -41.0 kcal/mol
* C=C(SB(C)C)c1cccs1.[H][H], reaction energy -7.8 kcal/mol